Isomers, calculated energies in kJ/mol (gas phase, electronic energies; best shapes found; from a machine-learned potential)

| isomer | energy |
|---|---|
| CCC(=O)NCCN | 0 |
| CO/C(C)=N\CCN | 118 ± 2 |
| C=C(NCCN)OC | 144 ± 2 |
| C=C([N-]CCN)[OH+]C | 395 ± 2 |

| isomer | energy |
|---|---|
| CS/C([O-])=N\CC#N | 0 |
| [CH2-][SH+]/C([O-])=N\CC#N | 237 ± 2 |
| CSO/[C-]=N/CC#N | 270 ± 3 |

| isomer | energy |
|---|---|
| C=C(C)C(C)/C(N)=N\S | 0 |
| C/C=C(\C)CS/N=C/N | 10 ± 9 |
| C=C(C)[C@H](C)[C@H](N)N=S | 112 ± 9 |

| isomer | energy |
|---|---|
| CC1(S)CCSC(C)(C)O1 | 0 |
| CC1OC(C)(C)SCCS1 | 25 ± 3 |
| C=CSC(C)(C)OC(C)S | 87 ± 3 |
| C=CSC(C)(C)OCCS | 105 ± 3 |

| isomer | energy |
|---|---|
| C=C1CC[C@H](O)[C@]1(N)F | 0 |
| C=C(C)C(N)(F)C(C)=O | 21 ± 3 |
| C=C(C)C(N)(F)C(=C)O | 52 ± 3 |

| isomer | energy |
|---|---|
| O=C1CCC2C(Br)=C12 | 0 |
| BrC1=CC/C1=C1/CO1 | 55 ± 2 |
| C=C=C(Br)C#CCO | 60 ± 2 |
| BrC1=CCOCC#C1 | 70 ± 2 |
| C=CC(Br)=C=C1CO1 | 78 ± 2 |
| BrC1=CCCOC#C1 | 91 ± 2 |

| isomer | energy |
|---|---|
| C[C@H]1CCC[C@@H]1CS | 0 |
| C[C@H]1CC[C@@H](CS)C1 | 1 ± 2 |
| CC1CCCSCC1 | 1 ± 2 |
| SCCC1CCCC1 | 8 ± 2 |
| C=CCC(C)CCS | 71 ± 2 |
| C[C@@H]1C[C@H](CCS)C1 | 78 ± 2 |

| isomer | energy |
|---|---|
| C/C=C\C(N)=C/C(N)=O | 0 |
| C[C@H]1[C@H]2OC(N)=C[C@@]12N | 114 ± 3 |
| C[C@H]1[C@@H](O)[C@@]1(N)C=C=N | 205 ± 3 |

| isomer | energy |
|---|---|
| CC[C@H]1C[C@H]2N=C[C@]1(C)OO2 | 0 |
| CCC1=C(C)C=NC(OO)C1 | 4 ± 3 |
| CCC1(OO)CC=NC=C1C | 25 ± 3 |

| isomer | energy |
|---|---|
| N#C/C=N/CCl | 0 |
| N#CC/N=C/Cl | 2 ± 2 |
| C=NC(Cl)C#N | 24 ± 2 |
| N=C=C=NCCl | 177 ± 2 |